Computed reactant, transition state and product (gas phase, electronic energies; ±0.6 kcal/mol)

CC(C)(P)C1([SiH3])NCO1 → C=O.CC(C)(P)C(=N)[SiH3] (retro-[2+2] cycloaddition)

Start (Å)
C 0.783 1.806 0.304
C 0.707 0.286 0.481
C 0.399 -0.045 1.939
P 2.334 -0.426 -0.096
C -0.394 -0.245 -0.443
Si -0.113 -0.203 -2.336
N -1.750 0.214 -0.026
C -2.096 -1.207 0.105
O -0.750 -1.630 -0.138
H 1.543 2.221 0.966
H -0.177 2.249 0.569
H 1.032 2.095 -0.717
H 1.177 0.364 2.583
H 0.350 -1.120 2.095
H -0.556 0.398 2.226
H 3.107 0.062 0.982
H 2.190 -1.720 0.452
H 0.352 1.108 -2.832
H -1.457 -0.465 -2.897
H 0.814 -1.266 -2.751
H -2.262 0.664 -0.774
H -2.433 -1.494 1.102
H -2.787 -1.585 -0.653

Saddle point (Å), 39 kcal/mol above the start
C 0.808 1.853 0.320
C 0.555 0.331 0.449
C 0.173 0.032 1.892
P 2.095 -0.561 -0.127
C -0.466 0.001 -0.596
Si -0.121 0.337 -2.450
N -1.737 -0.320 -0.331
C -1.662 -1.658 0.354
O -0.414 -2.097 0.039
H 1.534 2.147 1.075
H -0.116 2.404 0.504
H 1.198 2.142 -0.654
H 0.938 0.445 2.549
H 0.103 -1.038 2.055
H -0.780 0.506 2.144
H 2.980 0.124 0.739
H 1.965 -1.715 0.661
H 0.899 1.358 -2.721
H -1.441 0.786 -2.950
H 0.225 -0.956 -3.052
H -2.364 -0.286 -1.123
H -1.850 -1.542 1.432
H -2.509 -2.227 -0.067

Product (Å), -3 kcal/mol from the start
C 0.913 2.115 0.249
C 0.585 0.615 0.319
C 0.180 0.246 1.739
P 2.101 -0.312 -0.276
C -0.500 0.316 -0.699
Si -0.186 0.514 -2.569
N -1.634 -0.126 -0.293
C -1.657 -2.755 0.967
O -0.529 -3.177 0.901
H 1.722 2.351 0.939
H 0.036 2.693 0.542
H 1.216 2.430 -0.749
H 0.962 0.561 2.431
H 0.039 -0.826 1.847
H -0.751 0.747 2.010
H 2.916 0.001 0.834
H 1.734 -1.588 0.205
H 0.738 1.606 -2.914
H -1.520 0.781 -3.150
H 0.326 -0.758 -3.107
H -2.275 -0.250 -1.078
H -2.004 -2.145 1.812
H -2.399 -2.971 0.184

Bond lengths, start to saddle to product (Å; atoms in order): C5–O9 1.46, 2.19, 3.84; N7–C8 1.47, 1.51, 2.92


C=C/N=C/P(N)CC → CCP(N)C1CC=N1 (ring closure (ring of 4))

Start (Å)
C 0.515 -3.315 -0.913
C -0.201 -2.734 0.053
N 0.139 -1.516 0.667
C 0.387 -0.508 -0.075
P 0.981 1.066 0.637
N 0.789 0.762 2.292
C -0.519 2.071 0.266
C -0.690 2.347 -1.225
H 1.419 -2.859 -1.290
H 0.227 -4.279 -1.302
H -1.065 -3.221 0.485
H 0.272 -0.575 -1.164
H 0.235 -0.067 2.483
H 1.669 0.696 2.778
H -1.399 1.578 0.685
H -0.381 3.004 0.813
H 0.210 2.795 -1.646
H -1.518 3.032 -1.397
H -0.900 1.434 -1.780

Saddle point (Å), 38 kcal/mol above the start
C 0.768 -2.693 -0.409
C -0.561 -2.569 0.078
N -0.812 -1.313 0.383
C 0.134 -0.679 -0.397
P 1.058 0.760 0.258
N 1.103 0.413 1.918
C -0.362 1.936 0.244
C -0.817 2.309 -1.161
H 1.541 -2.312 0.244
H 1.088 -3.471 -1.095
H -1.292 -3.362 0.197
H 0.027 -0.778 -1.473
H 0.323 -0.114 2.287
H 1.982 0.051 2.249
H -1.180 1.496 0.818
H -0.015 2.817 0.786
H 0.008 2.701 -1.754
H -1.594 3.071 -1.123
H -1.229 1.447 -1.685

Product (Å), +4 kcal/mol from the start
C 0.782 -2.218 -0.350
C -0.546 -2.420 0.313
N -1.076 -1.263 0.103
C 0.175 -0.807 -0.588
P 1.052 0.602 0.223
N 1.038 0.164 1.861
C -0.341 1.797 0.233
C -0.774 2.229 -1.165
H 1.652 -2.258 0.306
H 0.966 -2.815 -1.242
H -1.013 -3.250 0.834
H -0.010 -0.562 -1.635
H 0.218 -0.291 2.234
H 1.890 -0.226 2.225
H -1.180 1.352 0.773
H 0.006 2.654 0.809
H 0.073 2.584 -1.752
H -1.502 3.036 -1.107
H -1.241 1.406 -1.705

Bond lengths, start to saddle to product (Å; atoms in order): C1–C4 2.93, 2.11, 1.56